Loss of hydrogen chloride, calculated barrier and reaction energy (gas phase, electronic energies; products apart; closed-shell steps only; machine-learned potential, ±3 kJ/mol)

barrier, reaction energy in kJ/mol
C=NC(N)(Cl)O/C=C\CC>>C=NC(=N)O/C=C\CC.Cl  43  +28
C=CC(O)(Cl)Cl>>C=CC(=O)Cl.Cl  130  -12
CCCOC(C)(Cl)CS>>CCCO/C(C)=C\S.Cl  150  +84
CCCOC(C)(Cl)CS>>C=C(CS)OCCC.Cl  155  +82
C[C@@]1(Cl)O[C@H](F)CC1=S>>C=C1OC(F)CC1=S.Cl  178  +65
C[C@@H]1O[C@](F)(Cl)[C@@H]1O>>CC(C=O)O[C]F.Cl  206  +185
C[C@@H](NO)[C@H]1CCC[C@@H]1Cl>>CC(NO)C1=CCCC1.Cl  218  +72
C[C@@](O)(/C=N/S)[C@](O)(Cl)C=S>>CC(O)(/C=N/S)C(O)=C=S.Cl  232  +115
C[C@@H]1C[C@@](C)(O)N1Cl>>CC1=NC(C)(O)C1.Cl  232  -37
C=C(S)CSCCl>>Cl.S=C1CCSC1  293  -12